Lowest calculated barriers found (gas phase, no zero-point energy; reactants and products apart; closed-shell steps only)

**N=C=C1CC(Br)S1**
→ N=C1C(=S)CC1Br: activation energy 39.1 ± 2.1 kcal/mol; ΔE = -9.6 ± 0.5 kcal/mol  ([1,3] shift of a group)
→ N=C1S[C@]12C[C@@H]2Br: activation energy 59.0 ± 2.1 kcal/mol; ΔE = 8.0 ± 0.5 kcal/mol
→ N=C=C1SCC1Br: activation energy 66.2 ± 0.6 kcal/mol; ΔE = -1.0 ± 0.5 kcal/mol

* * *

**CNC=S**
→ C/N=C/S: activation energy 39.6 ± 0.3 kcal/mol; ΔE = 11.7 ± 0.3 kcal/mol  ([1,3] hydrogen shift)
→ [CH2-]/[NH+]=C/S: activation energy 80.2 ± 0.4 kcal/mol; ΔE = 44.6 ± 0.3 kcal/mol  ([1,4] hydrogen shift)
→ SC1CN1: activation energy 85.6 ± 0.3 kcal/mol; ΔE = 27.3 ± 0.3 kcal/mol

* * *

**CC(/C=C\O)=C(\[SiH3])Cl**
→ C/C(=C/C=O)C([SiH3])Cl: activation energy 28.4 ± 0.6 kcal/mol; ΔE = -6.2 ± 0.6 kcal/mol  ([1,5] hydrogen shift)
→ CC(/C=C\O)=C/[SiH2]Cl: activation energy 47.8 ± 0.6 kcal/mol; ΔE = -37.3 ± 0.6 kcal/mol
→ CC1=C[C@H](O)[C@@]1([SiH3])Cl: activation energy 59.9 ± 0.6 kcal/mol; ΔE = 7.6 ± 0.6 kcal/mol  (ring closure (ring of 4))
→ C/C(=C/CO)C(=[SiH2])Cl: activation energy 64.7 ± 0.6 kcal/mol; ΔE = 26.3 ± 0.6 kcal/mol  ([1,5] hydrogen shift)
→ C/C(CC=O)=C(\[SiH3])Cl: activation energy 70.0 ± 0.6 kcal/mol; ΔE = -4.7 ± 0.6 kcal/mol
→ C.O=CC=C=C([SiH3])Cl: activation energy 79.0 ± 0.6 kcal/mol; ΔE = 26.1 ± 0.6 kcal/mol  (loss of methane)

* * *

**C=C(C)CC(N)C#CC**
→ C=C(C)CC(C)=C=CN: activation energy 35.5 ± 0.6 kcal/mol; ΔE = -1.5 ± 0.6 kcal/mol  ([3,3] sigmatropic shift)
→ C=C(C)C.CC#CC=N: activation energy 48.1 ± 0.6 kcal/mol; ΔE = 17.4 ± 0.6 kcal/mol

* * *

**C[C@H](CS)[C@@](C)(F)Cl**
→ C=C(F)C(C)CS.Cl: activation energy 52.8 ± 0.6 kcal/mol; ΔE = 20.3 ± 0.6 kcal/mol  (loss of hydrogen chloride)
→ C/C(F)=C(\C)CS.Cl: activation energy 54.9 ± 0.6 kcal/mol; ΔE = 17.9 ± 0.6 kcal/mol  (loss of hydrogen chloride)
→ C=C(Cl)C(C)CS.F: activation energy 63.1 ± 0.6 kcal/mol; ΔE = 17.0 ± 0.6 kcal/mol  (loss of hydrogen fluoride)
→ C/C(Cl)=C(/C)CS.F: activation energy 65.5 ± 0.6 kcal/mol; ΔE = 15.0 ± 0.6 kcal/mol  (loss of hydrogen fluoride)
→ C[C@@H](Cl)[C@](C)(F)CS: activation energy 72.8 ± 0.6 kcal/mol; ΔE = -0.9 ± 0.6 kcal/mol

* * *

**O=C1C=CC1Cl**
→ O=C=C/C=C/Cl: activation energy 25.3 ± 0.4 kcal/mol; ΔE = -3.3 ± 0.4 kcal/mol  (ring opening)
→ OC1=CC=C1Cl: activation energy 93.6 ± 0.5 kcal/mol; ΔE = 47.5 ± 0.4 kcal/mol  ([1,5] hydrogen shift)

* * *

**C=C1CPSS1**
→ CC(=S)CP=S: activation energy 40.7 ± 0.4 kcal/mol; ΔE = 5.5 ± 0.4 kcal/mol
→ C=C(S)CP=S: activation energy 50.9 ± 0.4 kcal/mol; ΔE = 11.3 ± 0.4 kcal/mol
→ C=C(C=P)SS: activation energy 66.1 ± 0.4 kcal/mol; ΔE = 29.1 ± 0.4 kcal/mol
→ C=C1C=[PH2]SS1: activation energy 67.4 ± 0.5 kcal/mol; ΔE = 41.5 ± 0.4 kcal/mol  ([1,2] hydrogen shift)
→ CC(C=P)=S=S: activation energy 83.8 ± 0.5 kcal/mol; ΔE = 23.7 ± 0.4 kcal/mol

* * *

**CC(C)[SiH](C)N=O**
→ CC(C)[Si]1(C)NO1: activation energy 39.5 ± 2.1 kcal/mol; ΔE = -34.3 ± 2.1 kcal/mol
→ CC(C)[SiH]1ON1C: activation energy 46.9 ± 2.1 kcal/mol; ΔE = -17.9 ± 2.1 kcal/mol
→ C/[SiH]=[N+](/[O-])C(C)C: activation energy 57.3 ± 2.1 kcal/mol; ΔE = 8.9 ± 2.1 kcal/mol  ([1,2] shift of a group)
→ CC(C)/[Si](C)=N\O: activation energy 59.7 ± 2.1 kcal/mol; ΔE = 1.7 ± 2.1 kcal/mol  ([1,3] hydrogen shift)
→ CC(C)/[Si](C)=N/O: activation energy 61.3 ± 2.1 kcal/mol; ΔE = 1.4 ± 2.1 kcal/mol  ([1,3] hydrogen shift)

* * *

**O=C1C=CCC(c2ccncc2)C1**
→ [O-]C1=CC=CC(C2=CC=[N+]=CC2)C1: activation energy 71.8 ± 2.2 kcal/mol; ΔE = 62.5 ± 2.2 kcal/mol  ([1,4] hydrogen shift)

* * *

**COC1(C)CCN(C)N1C**
→ C=C1CCN(C)N1C.CO: activation energy 48.9 ± 0.7 kcal/mol; ΔE = 15.8 ± 0.7 kcal/mol  (loss of methanol)
→ C=NC(C)(CCNC)OC: activation energy 65.7 ± 0.7 kcal/mol; ΔE = -7.4 ± 0.7 kcal/mol
→ C=NCCC(C)(NC)OC: activation energy 66.0 ± 0.7 kcal/mol; ΔE = -9.8 ± 0.7 kcal/mol
→ C=NN(C)C(C)(CC)OC: activation energy 78.2 ± 2.1 kcal/mol; ΔE = 0.8 ± 0.7 kcal/mol
→ COC1(C)CCNCN1C: activation energy 100.8 ± 2.1 kcal/mol; ΔE = -21.1 ± 0.7 kcal/mol

* * *

**C=C(CO)N(S)CCC**
→ CCCN1SC1(C)CO: activation energy 47.6 ± 0.6 kcal/mol; ΔE = -3.2 ± 0.7 kcal/mol
→ CCC/[N+]([S-])=C(\C)CO: activation energy 50.9 ± 0.6 kcal/mol; ΔE = -8.7 ± 0.6 kcal/mol  ([1,4] hydrogen shift)
→ C=CN(S)CCC.C=O: activation energy 91.4 ± 0.6 kcal/mol; ΔE = 19.4 ± 0.6 kcal/mol  (loss of formaldehyde)

* * *

**C=C=NCCCl.C[C@H]1N=N[C@@H]1O**
→ C=C=NCCCl.CC(C=O)N=N: activation energy 41.3 ± 0.9 kcal/mol; ΔE = -9.8 ± 0.8 kcal/mol